Calculated reactions, lowest barriers found (gas phase, no zero-point energy; reactants and products apart; closed-shell steps only)

C[C@@]1(Br)[C@H]2CC[C@]1(N)C2
- C[C@@H](Br)[C@H]1CC=C(N)C1: activation energy 276 ± 9 kJ/mol, energy change -54 ± 3 kJ/mol
- C[C@@H](Br)[C@H]1CCC(=N)C1: activation energy 334 ± 3 kJ/mol, energy change -60 ± 3 kJ/mol
- C=CCC/C(N)=C(/C)Br: activation energy 335 ± 3 kJ/mol, energy change 37 ± 3 kJ/mol
- C[C@@H]1CCC(=N)[C@]1(C)Br: activation energy 350 ± 3 kJ/mol, energy change -70 ± 3 kJ/mol
- CC[C@H]1CC(=N)[C@]1(C)Br: activation energy 408 ± 3 kJ/mol, energy change 18 ± 3 kJ/mol

---

CCO[C@@H]1OP(C)[C@@H]1C
- C/C=C\OCC.CP=O: activation energy 133 ± 3 kJ/mol, energy change 89 ± 3 kJ/mol
- C/C=P/C.CCOC=O: activation energy 231 ± 3 kJ/mol, energy change 67 ± 3 kJ/mol
- C=P[C@H](C)[C@@H](O)OCC: activation energy 245 ± 3 kJ/mol, energy change 77 ± 3 kJ/mol
- C=C.C[C@@H]1[C@H](O)OP1C: activation energy 289 ± 3 kJ/mol, energy change 80 ± 3 kJ/mol
- CCOC(=O)C(C)PC: activation energy 320 ± 3 kJ/mol, energy change -55 ± 3 kJ/mol

---

C/C=C/CBr.CC(=O)CP
- C[C@@H](/C=C\Br)[C@](C)(O)CP: activation energy 155 ± 3 kJ/mol, energy change -26 ± 3 kJ/mol
- C[C@@H](/C=C/Br)[C@@](C)(O)CP: activation energy 156 ± 3 kJ/mol, energy change -26 ± 3 kJ/mol
- C=C(CP)OC(C)CCBr: activation energy 183 ± 3 kJ/mol, energy change -16 ± 3 kJ/mol
- CC(=O)CPC(C)CCBr: activation energy 188 ± 3 kJ/mol, energy change -106 ± 3 kJ/mol
- C[C@@H](/C=C\Br)O[C@@H](C)CP: activation energy 203 ± 3 kJ/mol, energy change 6 ± 3 kJ/mol
- CC(O)(CP)C/C=C/CBr: activation energy 328 ± 3 kJ/mol, energy change -37 ± 3 kJ/mol
- CCC(CBr)CC(=O)CP: activation energy 339 ± 3 kJ/mol, energy change -93 ± 3 kJ/mol
- C.C/C=C/C(Br)C(=O)CP: activation energy 382 ± 3 kJ/mol, energy change -1 ± 3 kJ/mol

---

C=NC1=C(OC)CCCN1
- COC12CCCNC1=NC2: activation energy 181 ± 3 kJ/mol, energy change 1 ± 3 kJ/mol
- CC/N=C1/NCCCC1=O: activation energy 196 ± 9 kJ/mol, energy change -116 ± 3 kJ/mol
- C=C.C=NC(=N)C(=C)OC: activation energy 250 ± 3 kJ/mol, energy change 142 ± 3 kJ/mol
- C=NC1=NCCCC1OC: activation energy 338 ± 3 kJ/mol, energy change -16 ± 3 kJ/mol

---

CC([SiH3])(S)/C(Cl)=C/N
- CC([SiH2]S)/C(Cl)=C/N: activation energy 172 ± 2 kJ/mol, energy change -108 ± 2 kJ/mol
- C/C(S[SiH3])=C(\Cl)CN: activation energy 193 ± 2 kJ/mol, energy change -48 ± 2 kJ/mol
- C/C([SiH3])=C(\Cl)C=N.S: activation energy 204 ± 2 kJ/mol, energy change 75 ± 2 kJ/mol
- C[C@@]1([SiH3])S[C@@]1(Cl)CN: activation energy 251 ± 9 kJ/mol, energy change 8 ± 2 kJ/mol

---

CONC1=C(N(O)[SiH3])OCS1
- CO.N=C1SCO/C1=[N+](/[O-])[SiH3]: activation energy 33 ± 3 kJ/mol, energy change -106 ± 3 kJ/mol
- C=O.N=C1SCOC1N(O)[SiH3]: activation energy 94 ± 3 kJ/mol, energy change -135 ± 3 kJ/mol

---

C=C(F)NC(C)ON
- C=CON.CC(=N)F: activation energy 207 ± 3 kJ/mol, energy change 49 ± 2 kJ/mol
- C=C(F)/N=C/C.NO: activation energy 233 ± 2 kJ/mol, energy change 62 ± 2 kJ/mol
- C=C(F)/N=C\C.NO: activation energy 241 ± 2 kJ/mol, energy change 82 ± 2 kJ/mol
- C=C=NC(C)ON.F: activation energy 249 ± 2 kJ/mol, energy change 76 ± 2 kJ/mol

---

C[C@@H]1CC=C=C[C@]1(O)C[SiH3]
- C#CCCC(C)C(=O)C[SiH3]: activation energy 153 ± 3 kJ/mol, energy change -90 ± 3 kJ/mol
- CC1CC=C=C/C1=C/[SiH3].O: activation energy 267 ± 3 kJ/mol, energy change 42 ± 3 kJ/mol
- CC1CC=C=C=C1C[SiH3].O: activation energy 317 ± 3 kJ/mol, energy change 139 ± 3 kJ/mol
- CCCC=C=CC(=O)C[SiH3]: activation energy 327 ± 3 kJ/mol, energy change -109 ± 3 kJ/mol
- CC1CC=C=CC1=O.C[SiH3]: activation energy 359 ± 3 kJ/mol, energy change 22 ± 3 kJ/mol